Loss of ketene, calculated (gas phase, electronic energies; products apart; closed-shell steps only; machine-learned potential, ±3 kJ/mol)

(barrier, reaction energy; kJ/mol)
- C=C(O)C(=O)C(O)P → C=C=O.O=CC(O)P: 418, 100
- CC(=O)O/C=C\C[SiH3] → C=C=O.O/C=C\C[SiH3]: 314, 158
- C=C(O)S/C(=C/C)C(O)([SiH3])Cl → C/C=C(/S)C(O)([SiH3])Cl.C=C=O: 209, 63
- C#CON(C)C(C)CC → C=C=O.CC/C(C)=N\C: 72, -233
- CC(=O)O/C=C\C[SiH3] → C=C=O.O=CCC[SiH3]: 279, 128
- CC(=O)Oc1c[n+](C)[c-]n1C → C=C=O.CN1[C]N(C)C(=O)C1: 242, 96